Calculated reactions, lowest barriers found (electronic energies, gas phase; relative to separate molecules; products apart, ions in contact; from a machine-learned potential)

From Br.CS(=O)CC#N

| product | barrier (kcal/mol) | reaction energy (kcal/mol) |
|---|---|---|
| C[S+](O)CC#N.[Br-] | -0.1 ± 0.5 | -0.4 ± 0.5 |
| CS(=O)CC(=N)Br | 31.7 ± 0.5 | -5.0 ± 0.5 |

From Br.N#CCc1ccco1

| product | barrier (kcal/mol) | reaction energy (kcal/mol) |
|---|---|---|
| N#CCC1(Br)C=CCO1 | 20.4 ± 0.6 | -3.6 ± 0.6 |
| N#CC[C@H]1C=C[C@H](Br)O1 | 25.2 ± 0.6 | -3.5 ± 0.6 |
| N#CC[C@H]1OC=C[C@@H]1Br | 29.3 ± 0.7 | -3.3 ± 0.6 |
| N#CCC1(Br)CC=CO1 | 30.7 ± 0.7 | -3.9 ± 0.6 |
| N=C(Br)Cc1ccco1 | 32.7 ± 0.6 | -6.0 ± 0.7 |
| N#CCC1=CCC(Br)O1 | 33.0 ± 0.6 | -5.0 ± 0.6 |

From Br.N#CCO

| product | barrier (kcal/mol) | reaction energy (kcal/mol) |
|---|---|---|
| N=C(Br)CO | 26.7 ± 0.4 | -10.1 ± 0.4 |
| N#CCBr.O | 52.2 ± 0.3 | -7.1 ± 0.4 |

From Br.N#CCCc1ccccc1

| product | barrier (kcal/mol) | reaction energy (kcal/mol) |
|---|---|---|
| N=C(Br)CCc1ccccc1 | 28.8 ± 0.8 | -5.3 ± 0.8 |
| N#CCCC1=CC=CCC1Br | 39.0 ± 0.8 | 11.9 ± 0.8 |
| N#CCCC1(Br)C=CC=CC1 | 40.6 ± 0.8 | 12.9 ± 0.9 |
| N#CCC[C@@H]1C=C[C@@H](Br)C=C1 | 40.9 ± 0.9 | 15.1 ± 0.8 |
| N#CCCC1=CC=CC(Br)C1 | 41.1 ± 0.8 | 11.2 ± 0.8 |
| N#CCCC1=CCC(Br)C=C1 | 43.6 ± 0.9 | 12.4 ± 0.8 |
| N#CCC[C@H]1C=CC=C[C@@H]1Br | 44.6 ± 0.8 | 14.1 ± 0.8 |

From Br.N#CCCC(=O)O

| product | barrier (kcal/mol) | reaction energy (kcal/mol) |
|---|---|---|
| N#CCCC(O)(O)Br | 25.8 ± 0.6 | 6.3 ± 0.6 |
| N=C(Br)CCC(=O)O | 27.8 ± 0.6 | -6.6 ± 0.6 |
| N#CCCC(=O)Br.O | 33.1 ± 0.6 | 8.9 ± 0.6 |

From Br.COC(=O)CC#N

| product | barrier (kcal/mol) | reaction energy (kcal/mol) |
|---|---|---|
| COC(O)(Br)CC#N | 20.1 ± 0.6 | 2.0 ± 0.6 |
| COC(=O)CC(=N)Br | 32.8 ± 0.6 | -6.6 ± 0.6 |
| COC(=O)C/C=N/Br | 61.2 ± 2.1 | 14.4 ± 0.6 |

From Br.N#CCCl

| product | barrier (kcal/mol) | reaction energy (kcal/mol) |
|---|---|---|
| N=C(Br)CCl | 33.1 ± 0.3 | -8.0 ± 0.4 |
| Cl.N#CCBr | 62.5 ± 0.4 | -3.0 ± 0.4 |

From Cl.N#CCCCO

| product | barrier (kcal/mol) | reaction energy (kcal/mol) |
|---|---|---|
| N=C(Cl)CCCO | 28.0 ± 0.5 | -1.9 ± 0.5 |

From COc1ccc(CC#N)cc1.Cl

| product | barrier (kcal/mol) | reaction energy (kcal/mol) |
|---|---|---|
| COc1ccc(CC(=N)Cl)cc1 | 34.4 ± 0.8 | -4.9 ± 0.8 |
| COC1=CC=C(CC#N)CC1Cl | 47.7 ± 0.8 | 14.2 ± 0.8 |

From Cl.N#CCC1CC1

| product | barrier (kcal/mol) | reaction energy (kcal/mol) |
|---|---|---|
| N=C(Cl)CC1CC1 | 35.0 ± 0.5 | -3.9 ± 0.5 |
| CCC(Cl)CC#N | 53.9 ± 0.5 | -26.1 ± 0.5 |
| Cl/N=C\CC1CC1 | 83.7 ± 0.6 | 24.1 ± 0.5 |

From Cc1ccc(CC#N)cc1.Cl

| product | barrier (kcal/mol) | reaction energy (kcal/mol) |
|---|---|---|
| Cc1ccc(CC(=N)Cl)cc1 | 37.2 ± 0.8 | -4.6 ± 0.8 |
| CC1=CCC(Cl)(CC#N)C=C1 | 46.8 ± 0.8 | 14.2 ± 0.8 |
| CC1(Cl)C=CC(CC#N)=CC1 | 47.9 ± 0.8 | 13.9 ± 0.8 |
| CC1=C[C@H](Cl)[C@@H](CC#N)C=C1 | 48.6 ± 0.8 | 14.5 ± 0.8 |
| C[C@H]1C=CC(CC#N)=C[C@@H]1Cl | 52.0 ± 0.8 | 15.5 ± 0.8 |
| Cc1ccc(C/C=N/Cl)cc1 | 75.2 ± 2.1 | 22.1 ± 0.8 |

From CN(C)CC#N.Cl

| product | barrier (kcal/mol) | reaction energy (kcal/mol) |
|---|---|---|
| CN(C)CC(=N)Cl | 38.4 ± 0.5 | -3.0 ± 0.5 |